Computed barriers and reaction energies (gas phase, electronic energies; relative to the pair in contact; products in contact; ±3 kJ/mol)

reactant: C/N=C\C#[CH:1].[O-][N+]([O-])=[CH2:2]
product: C[N-]C=C=[CH:1][CH2:2][N+](=O)[O-]
bonds: formed C1–C2
barrier: 44 kJ/mol
reaction energy: -40 kJ/mol

reactant: C#C/C=[N:1]\C.[O-][N+]([O-])=[CH2:2]
product: C#C/C=[N+:1](\C)[CH2:2]N([O-])[O-]
bonds: formed N1–C2
barrier: 121 kJ/mol
reaction energy: 63 kJ/mol


reactant: COC[Si](C)(C)[CH3:1].[O-][N+]([O-])=[CH2:2]
product: COC[Si](C)(C)[CH2-:1].O=[N+]([O-])[CH3:2]
bonds: broken C1–H3; formed H3–C2
barrier: 137 kJ/mol
reaction energy: 135 kJ/mol


reactant: CS[C:1](=O)CCCl.[O-][N+]([O-])=[CH2:2]
product: CS[C:1]([O-])(CCCl)[CH2:2][N+](=O)[O-]
bonds: formed C1–C2
barrier: 56 kJ/mol
reaction energy: -31 kJ/mol

reactant: C=[N+]([O-])[O-:3].C[S:2][C:1](=O)CCCl
product: C=[N+]([O-])[O:3][C:1](=O)CCCl.C[S-:2]
bonds: broken C1–S2; formed C1–O3
barrier: 71 kJ/mol
reaction energy: 52 kJ/mol

reactant: C=[N+:2]([O-])[O-:3].C[S:1]C(=O)CCCl
product: C=[N:2][O-].C[S:1](C(=O)CCCl)=[O:3]
bonds: broken N2–O3; formed S1–O3
barrier: 231 kJ/mol
reaction energy: 53 kJ/mol